Computed reactions, easiest found (electronic energies, gas phase; products apart; closed-shell steps only)

Reactant: C[C@@H]1CCC[C@H](C)N1C
Product: C=CCCCC(C)NC
Barrier: 72 ± 1 kcal/mol
Reaction energy: 19 ± 1 kcal/mol

* * *

Reactant: CC/C(=C(/Cl)CS)C(C)O
Product: CC[C@@H]([C@@H](C)O)[C@@]1(Cl)CS1
Barrier: 58 ± 1 kcal/mol
Reaction energy: 3 ± 1 kcal/mol

Reactant: CC/C(=C(/Cl)CS)C(C)O
Product: CC[C@@H]([C@H](C)O)[C@@]1(Cl)CS1
Barrier: 59 ± 2 kcal/mol
Reaction energy: 1 ± 1 kcal/mol

Reactant: CC/C(=C(/Cl)CS)C(C)O
Product: CC[C@@]1([C@@H](C)O)SC[C@H]1Cl
Barrier: 61 ± 2 kcal/mol
Reaction energy: -7 ± 1 kcal/mol

Reactant: CC/C(=C(/Cl)CS)C(C)O
Product: C=C/C(CC)=C(\Cl)CS.O
Barrier: 70 ± 1 kcal/mol
Reaction energy: 11 ± 1 kcal/mol

Reactant: CC/C(=C(/Cl)CS)C(C)O
Product: CC[C@@]1([C@@H](Cl)CS)O[C@@H]1C
Barrier: 73 ± 1 kcal/mol
Reaction energy: 9 ± 1 kcal/mol

Reactant: CC/C(=C(/Cl)CS)C(C)O
Product: C/C=C(CC)/C(Cl)=C\S.O
Barrier: 86 ± 1 kcal/mol
Reaction energy: 11 ± 1 kcal/mol

Reactant: CC/C(=C(/Cl)CS)C(C)O
Product: C=S.CC/C(=C/Cl)C(C)O
Barrier: 86 ± 1 kcal/mol
Reaction energy: 29 ± 1 kcal/mol

Reactant: CC/C(=C(/Cl)CS)C(C)O
Product: CC/C=C(/Cl)CS.CC=O
Barrier: 87 ± 1 kcal/mol
Reaction energy: 15 ± 1 kcal/mol